Computed reactions, easiest found (gas phase, electronic energies; reactants and products apart; ±0.6 kcal/mol)

**B.FC(F)c1ccc[nH]1**
1. BC1C=C(C(F)F)NC1; barrier 4.7 kcal/mol, ΔE = -9.2 kcal/mol
2. B[C@H]1C=CN[C@@H]1C(F)F; barrier 5.0 kcal/mol, ΔE = -7.2 kcal/mol
3. BC1CC=C(C(F)F)N1; barrier 6.1 kcal/mol, ΔE = -5.7 kcal/mol

* * *

**B.c1c[nH]c(-c2ccncc2)c1**
1. BC1(c2ccncc2)CC=CN1; barrier 6.6 kcal/mol, ΔE = -3.5 kcal/mol
2. BC1CC=[NH+][C-]1c1ccncc1; barrier 21.4 kcal/mol, ΔE = +18.1 kcal/mol
3. [BH2-]1[C@H]2/C(=C3/C=CN=CC3)[NH+]=C[C@@H]12; barrier 27.4 kcal/mol, ΔE = +12.3 kcal/mol

* * *

**B.ClCc1ccc[nH]1**
1. BC1C=C(CCl)NC1; barrier 3.4 kcal/mol, ΔE = -8.8 kcal/mol
2. BC1(CCl)CC=CN1; barrier 3.9 kcal/mol, ΔE = -6.9 kcal/mol
3. Bc1c[nH]c(CCl)c1.[H][H]; barrier 10.7 kcal/mol, ΔE = -9.3 kcal/mol
4. BC1(CCl)C=CCN1; barrier 28.5 kcal/mol, ΔE = -2.9 kcal/mol

* * *

**B.Clc1ccc[nH]1**
1. Cl[BH2-]C1=[NH+]C=CC1; barrier 5.6 kcal/mol, ΔE = -48.6 kcal/mol
2. B[C@H]1C=CN[C@@H]1Cl; barrier 6.1 kcal/mol, ΔE = -12.7 kcal/mol
3. Bc1cc[nH]c1Cl.[H][H]; barrier 10.4 kcal/mol, ΔE = -9.4 kcal/mol
4. Bc1c[nH]c(Cl)c1.[H][H]; barrier 11.0 kcal/mol, ΔE = -9.2 kcal/mol
5. Cl[BH2-]C1=[NH+]CC=C1; barrier 25.7 kcal/mol, ΔE = -45.9 kcal/mol